Computed reactions, easiest found (electronic energies, gas phase; reactants and products apart; machine-learned potential, ±3 kJ/mol)

reactant: CCOP(F)C(Br)C(C)(C)F
product: CCOP(Br)C(F)C(C)(C)F
barrier: 216 kJ/mol
reaction energy: +54 kJ/mol

reactant: CCOP(F)C(Br)C(C)(C)F
product: CC(C)=CBr.CCOP(F)F
barrier: 216 kJ/mol
reaction energy: -53 kJ/mol

reactant: CCOP(F)C(Br)C(C)(C)F
product: CCOP(F)C(Br)=C(C)C.F
barrier: 238 kJ/mol
reaction energy: +58 kJ/mol

reactant: CCOP(F)C(Br)C(C)(C)F
product: C=C.CC(C)(F)C(Br)P(O)F
barrier: 269 kJ/mol
reaction energy: +61 kJ/mol

reactant: CCOP(F)C(Br)C(C)(C)F
product: CCO/P=C(\Br)C(C)(C)F.F
barrier: 280 kJ/mol
reaction energy: +178 kJ/mol

reactant: CCOP(F)C(Br)C(C)(C)F
product: CCOP(F)[C@@H](C)[C@](C)(F)Br
barrier: 317 kJ/mol
reaction energy: +2 kJ/mol

reactant: CCOP(F)C(Br)C(C)(C)F
product: CCOP(F)C(C)(C)C(F)Br
barrier: 341 kJ/mol
reaction energy: +9 kJ/mol

reactant: CC(=O)OCN1NC1C
product: C[CH-]/[NH+]=N/COC(C)=O
barrier: 191 kJ/mol
reaction energy: -4 kJ/mol

reactant: CC(=O)OCN1NC1C
product: C[CH-][N+](=N)COC(C)=O
barrier: 199 kJ/mol
reaction energy: +29 kJ/mol

reactant: CC(=O)OCN1NC1C
product: C[C@@H]1N2CO[C@@](C)(O)N12
barrier: 210 kJ/mol
reaction energy: +32 kJ/mol

reactant: CC(=O)OCN1NC1C
product: C=C(O)OCN1NC1C
barrier: 312 kJ/mol
reaction energy: +109 kJ/mol

reactant: CC(=O)OCN1NC1C
product: C=C=O.CC1NN1CO
barrier: 317 kJ/mol
reaction energy: +158 kJ/mol

reactant: C/C=N\N.C=C(CCl)SC
product: CS[C@@](C)(CCl)[C@@H](C)N=N
barrier: 176 kJ/mol
reaction energy: -78 kJ/mol

reactant: B[C@@H]1[C@H](CN)N1C
product: BC(/C=N/C)CN
barrier: 115 kJ/mol
reaction energy: -62 kJ/mol